Isomers, calculated energies in kcal/mol (gas phase, no zero-point energy; best shapes found; ±0.6 kcal/mol)

S[C@H]1[SiH2]OC[C@H]1[SiH](Cl)Cl  0.0
S[C@H]1[SiH2]O[C@@H](Cl)[C@H]1[SiH2]Cl  33.5
S[C@H]1[SiH2]OC[C@]1(Cl)[SiH2]Cl  37.9
S[C@]1(Cl)[SiH2]OC[C@H]1[SiH2]Cl  38.9
S=C[SiH2]OCC(Cl)[SiH2]Cl  56.0